C=CCC=N with 6 partners: lowest computed barriers found (electronic energies, gas phase; relative to separate molecules; closed-shell steps only; machine-learned potential, ±2 kJ/mol)

silane: C[C@H]1C[C@H]1N[SiH3], barrier 137 kJ/mol, ΔE -136 kJ/mol
formic acid: C=CCC(N)OC=O, barrier 34 kJ/mol, ΔE -67 kJ/mol
phosphine: C=CCC(N)P, barrier 148 kJ/mol, ΔE -79 kJ/mol
hydrogen chloride: C=CCC(N)Cl, barrier 29 kJ/mol, ΔE -76 kJ/mol
hydrogen cyanide: N=C/C=C/CC=N, barrier 138 kJ/mol, ΔE -54 kJ/mol
hydroxylamine: CC(CC=N)ON, barrier 195 kJ/mol, ΔE -84 kJ/mol